Computed reactions and their energies (gas phase, electronic energies; reactants and products apart; ±0.6 kcal/mol)

Reactant: CCC(=O)NC.NC1(S)C=C1Br
Product: CC/C(=N/C)O[C@@H]1[C@@H](Br)[C@]1(N)S
Reaction energy: -15.4 kcal/mol

Reactant: CCC(=O)NC.NC1(S)C=C1Br
Product: CC/C(=N/C)O[C@@]1(Br)C[C@]1(N)S
Reaction energy: -12.7 kcal/mol

Reactant: CCC(=O)NC.NC1(S)C=C1Br
Product: CC/C(=N/C)O[C@@]1(Br)C[C@@]1(N)S
Reaction energy: -16.4 kcal/mol

Reactant: CP(C)C1(Cl)CCNO1
Product: CP(C)C1=CCNO1.Cl
Reaction energy: 19.2 kcal/mol

Reactant: CP(C)C1(Cl)CCNO1
Product: CP(C)C(=O)CCNCl
Reaction energy: -7.8 kcal/mol

Reactant: CP(C)C1(Cl)CCNO1
Product: C=NOC(C)(Cl)P(C)C
Reaction energy: 8.5 kcal/mol

Reactant: C=C(/C=C/N)COC
Product: COCC1=CC(N)C1
Reaction energy: 15.1 kcal/mol

Reactant: C=C(/C=C/N)COC
Product: C=C(C)/C=C/N.C=O
Reaction energy: 8.0 kcal/mol

Reactant: C=C(/C=C/N)COC
Product: C=C(CC=N)COC
Reaction energy: 3.8 kcal/mol

Reactant: C=C(/C=C/N)COC
Product: COC/C(C)=C/C=N
Reaction energy: -1.1 kcal/mol

Reactant: C=C(/C=C/N)COC
Product: C=C1COCC1CN
Reaction energy: -9.3 kcal/mol

Reactant: CC[C@@H](N)C#C[C@@](O)(S)CC
Product: CCC(=S)C#CC(N)CC.O
Reaction energy: 7.2 kcal/mol

Reactant: CC[C@@H](N)C#C[C@@](O)(S)CC
Product: C#CC(N)CC.CCC(O)=S
Reaction energy: 7.0 kcal/mol

Reactant: CC[C@@H](N)C#C[C@@](O)(S)CC
Product: CC.CCC(N)C#CC(O)=S
Reaction energy: 7.2 kcal/mol